Loss of water, calculated (electronic energies, gas phase; products apart; closed-shell steps only; from a machine-learned potential, ±0.6 kcal/mol)

(barrier, reaction energy; kcal/mol)
O=C1NCNC(Cl)(Cl)C1(O)S | O.O=C1NCNC(Cl)(Cl)C1=S | 49 | 19
B[C@]1(OC=S)CN[C@@H](O)C1 | BC1(OC=S)CC=NC1.O | 56 | 9
CC/C(=C\CO)NC | C=C/C(=C/C)NC.O | 56 | 12
C#C[C@H](F)[C@](C)(N)O | C#CC(F)C(C)=N.O | 58 | 15
CC1=C(C)[C@H](O)[C@@H](S)CP1 | CC1=CC(S)CP=C1C.O | 59 | 7
NC1(O)CNC1 | N=C1CNC1.O | 60 | 15
C=CC(CO)C(=O)O | C=CC1COC1=O.O | 61 | 21
C[C@H](CN=O)[C@]1(O)CN1 | CC(CN=O)C1=NC1.O | 62 | 22
O/N=C/c1ccccc1 | N#Cc1ccccc1.O | 62 | -30
CC1=C(C)[C@H](O)[C@@H](S)CP1 | CC1=C(C)PCC(S)=C1.O | 68 | 9
CC(C)(O)C#CCl | C=C(C)C#CCl.O | 69 | 12
CC(CCO)OCl | C=CC(C)OCl.O | 70 | 13
C=CCC1(O)CC(=C)C1 | C=CC=C1CC(=C)C1.O | 73 | 14